Calculated relative energies of isomers, kJ/mol (electronic energies, gas phase; best shapes found; from a machine-learned potential)

C=C1CCC(O)C1  0
C=C(C)CCC=O  22 ± 1
C=C(CC)CC=O  26 ± 1
C=C(C)C/C=C/O  56 ± 1

CC(O)S(=O)Cl  0
CS(=O)C(O)Cl  39 ± 2
[CH2-][S+](O)C(O)Cl  157 ± 2

CC(O)S(=O)(=O)Cl  0
CS(=O)(=O)C(O)Cl  25 ± 2
C=S(=O)(O)C(O)Cl  215 ± 2
CS(=O)(O)=C(O)Cl  260 ± 2

COC1=NN2CBC2C=N1  0
[BH2-]=CN1C=C=[NH+]C(OC)=N1  80 ± 3
BCN1C=C=NC(OC)=N1  122 ± 3